Calculated relative energies of isomers, eV (electronic energies, gas phase; best shapes found; from a machine-learned potential, ±0.03 eV)

| isomer | energy |
|---|---|
| NC1CCCC1=C=O | 0.00 |
| CCC1C(=O)/C1=C\N | 1.43 |
| CCC(N)C1=CC1=O | 1.47 |
| CCC1C(O)=C1C=N | 2.01 |
| N[C@@H]1CC[C@@H]2C(O)=C21 | 2.22 |

| isomer | energy |
|---|---|
| CCS/C(C)=C(\F)SN=O | 0.00 |
| CCS[C@@]1(C)S[C@@]1(F)N=O | 0.24 |
| C=C(SCC)C(F)(S)N=O | 0.32 |
| C=C(SCC)C1(F)SN1O | 0.57 |
| C=C(SCC)C(F)([S-])[NH+]=O | 0.84 |